Isomers, calculated energies in kcal/mol (gas phase, electronic energies; best shapes found)

isomer,energy
C=C(N)C=O,0.0
CC(=O)C=N,0.0
C=C([O-])C=[NH2+],24.1 ± 0.4
C=C1OC1N,30.6 ± 0.3
NC1CC1=O,31.2 ± 0.3
N/C=C1\CO1,42.0 ± 0.4
[O-]C1=C[NH2+]C1,45.6 ± 0.3

isomer,energy
N/C=N\OCC1C=P1,0.0
N[C@@H]1NOC[C@]12C=P2,1.5 ± 0.6
N/C=N\OCC1=CP1,4.7 ± 0.6
C=C1P[C@@H]1[C@H](N)N=O,11.7 ± 0.6
NCN1OCC2=CP21,20.3 ± 0.6

isomer,energy
C=C/C(Cl)=C(/C)C(C)=O,0.0
C[C@@]12CC=C(Cl)[C@]1(C)O2,4.5 ± 0.6
CC1=C(C)[C@@]2(Cl)O[C@H]2C1,6.6 ± 0.6
CC1=C(Cl)[C@@H]2C[C@@]1(C)O2,27.1 ± 0.6

isomer,energy
CCS/C=C(/C)N=C=S,0.0
CCS[C@@H]1C[C@H]1N=C=S,13.3 ± 0.6
CCS/C=C/C=N\C=S,19.8 ± 0.6
C=C(/C=N\C=S)SCC,23.1 ± 0.6

isomer,energy
CC(=O)NCOC(C)N=C=S,0.0
C[C@@]1(O)NCO[C@@]1(C)N=C=S,7.9 ± 0.8
C/C(=N/C=S)C(C)(O)NC=O,12.3 ± 0.8
CC(=O)C(C)(N=C=S)OCN,15.5 ± 0.8

isomer,energy
C=C/C=C(\N)C(C)=O,0.0
C/C=C/C(=N)C(C)=O,3.8 ± 0.6
CC(=O)C1=CC(C)N1,21.0 ± 0.6
C/C=C/C1=NC1(C)O,30.4 ± 0.6

isomer,energy
C=C(C)C1CCCS1,0.0
C=C(C)CCC1CS1,14.0 ± 0.6
C=C(C=C(C)C)CS,14.6 ± 0.6
C=C(C)[C@@H]1C[C@H]1CS,22.9 ± 0.6
C[C@@H]1CSC[C@@H]2C[C@H]21,28.3 ± 0.6

isomer,energy
C#CP(COC1C[SiH2]1)C(N)=S,0.0
C#CP(COC(C)=[SiH2])C(N)=S,6.6 ± 0.8
NC(=S)P1#CC[Si@@H]2C[C@@H]2OC1,13.8 ± 0.8
NC(=S)P1#CC[C@@H]2[SiH2][C@@H]2OC1,21.6 ± 0.8

isomer,energy
CCC1=C(O)CNC1,0.0
CCC(=C=O)CNC,11.1 ± 0.6
CNCC1(C=O)CC1,13.8 ± 0.6

isomer,energy
CC(C)=[SH+],0.0
CC1C[SH+]1,6.1 ± 0.3
C=C(C)[SH2+],19.9 ± 0.3